Computed activation energies (gas phase, electronic energies; relative to separate molecules; closed-shell steps only)

From C=C=C(CC)[C@H]1CC[C@H]1C
* C=CCC/C=C(/C=C)CC, barrier 203 ± 2 kJ/mol
* C=C/C(=C\C/C=C/C)CC, barrier 236 ± 9 kJ/mol
From C[C@H]1O[C@]1(C)S
* CC(=S)C(C)O, barrier 142 ± 2 kJ/mol
* C=C(S)C(C)O, barrier 230 ± 2 kJ/mol
* C=CC(C)(O)S, barrier 259 ± 2 kJ/mol
* C=C1OC1C.S, barrier 290 ± 2 kJ/mol
* C.CC1OC1=S, barrier 403 ± 2 kJ/mol
From C=C(N)/C=C/S.NCCOC=S
* N=C(/C=C/S)CC(S)OCCN, barrier 62 ± 4 kJ/mol
* C=C(N)[C@H](C=S)[C@@H](S)OCCN, barrier 126 ± 4 kJ/mol
* C=C(N)C(C=S)SCOCCN, barrier 136 ± 4 kJ/mol
* NCCOCSCC(N)=C=CS, barrier 200 ± 4 kJ/mol
* CC(N)(/C=C/S)NCCOC=S, barrier 219 ± 4 kJ/mol
* C=C(N)CC(S)NCCOC=S, barrier 221 ± 4 kJ/mol
From C/N=C/C(=N)Cl.ONOO
* C/N=C/C(=N)OONO.Cl, barrier 160 ± 3 kJ/mol
* CNC(ONOO)C(=N)Cl, barrier 177 ± 3 kJ/mol
* C/N=C/C(N)(Cl)OONO, barrier 192 ± 3 kJ/mol
From C#CC/C([O-])=C/C(C)=O
* CC(=O)C1C=[C-]CC1=O, barrier 145 ± 2 kJ/mol
* [CH-]=C1CC(=O)C1C(C)=O, barrier 183 ± 2 kJ/mol
From CCCOCC(C)CF
* C=C(C)COCCC.F, barrier 270 ± 3 kJ/mol
* C=CC.CC(CO)CF, barrier 310 ± 3 kJ/mol
* CCCOC(CC)CF, barrier 464 ± 3 kJ/mol